Computed reactions, easiest found (electronic energies, gas phase; relative to separate molecules; products apart, ions in contact; closed-shell steps only; machine-learned potential)

**CSC(C)=O.O=[O+][O-]**
1. CC(=O)O[O-].C[S+]=O; barrier 15.4 ± 0.6 kcal/mol, ΔE = -47.7 ± 2.1 kcal/mol
2. C=[S+]C(C)=O.[O-]OO; barrier 25.1 ± 2.1 kcal/mol, ΔE = 13.8 ± 2.1 kcal/mol
3. CSC(=O)COOO; barrier 29.1 ± 2.1 kcal/mol, ΔE = -38.1 ± 0.6 kcal/mol


**CC1=C(CS)CC=C1**
1. CC1=CCC=C1CS; barrier 30.3 ± 0.6 kcal/mol, ΔE = -0.4 ± 0.6 kcal/mol
2. CC1=CC=CC1CS; barrier 31.8 ± 0.6 kcal/mol, ΔE = 2.6 ± 0.6 kcal/mol
3. CC1=CCCC12CS2; barrier 46.1 ± 0.6 kcal/mol, ΔE = -0.9 ± 0.6 kcal/mol
4. C=C1C=CCC1=C.S; barrier 49.9 ± 0.6 kcal/mol, ΔE = 21.9 ± 0.6 kcal/mol
5. C=C1CC(S)C=C1C; barrier 56.2 ± 2.1 kcal/mol, ΔE = -0.6 ± 0.6 kcal/mol
6. C[C@H]1C=CC[C@@]12CS2; barrier 56.4 ± 0.6 kcal/mol, ΔE = 4.2 ± 0.6 kcal/mol


**C=CO.CSC(=O)CC(F)F**
1. CSC(O)(CC=O)CC(F)F; barrier 23.6 ± 0.8 kcal/mol, ΔE = -11.7 ± 0.8 kcal/mol
2. C=COC(=O)CC(F)F.CS; barrier 43.2 ± 0.8 kcal/mol, ΔE = -0.2 ± 0.8 kcal/mol


**CC(C)C=N.CC(C)[SiH2]N**
1. CC(C)[SiH2]NC(N)C(C)C; barrier 49.9 ± 0.7 kcal/mol, ΔE = -14.2 ± 0.7 kcal/mol
2. C=N.CC(C)N[SiH2]C(C)C; barrier 111.5 ± 2.1 kcal/mol, ΔE = 11.9 ± 0.7 kcal/mol


**C=CC(=C)OC.COCCC(=O)SC**
1. C=C(CCCOCCC(=O)SC)OC; barrier 95.2 ± 1.0 kcal/mol, ΔE = -21.4 ± 1.0 kcal/mol


**COOC(=O)CC(C)=O**
1. C=O.CC(=O)CC(=O)O; barrier 37.3 ± 0.4 kcal/mol, ΔE = -50.3 ± 0.4 kcal/mol
2. CC(=O)CC(=O)OCO; barrier 50.7 ± 0.4 kcal/mol, ΔE = -66.8 ± 0.4 kcal/mol
3. COOC(=O)/C=C(\C)O; barrier 58.9 ± 0.4 kcal/mol, ΔE = 5.0 ± 0.4 kcal/mol
4. C=C1CC(O)(OOC)O1; barrier 62.9 ± 0.4 kcal/mol, ΔE = 30.4 ± 0.4 kcal/mol
5. COOC(=O)/C=C(/C)O; barrier 65.4 ± 0.4 kcal/mol, ΔE = -3.2 ± 0.4 kcal/mol


**COC1(C)ONCN1O**
1. CC1=[N+]([O-])CNO1.CO; barrier 33.4 ± 0.6 kcal/mol, ΔE = 22.3 ± 0.7 kcal/mol
2. C=C(OC)N(O)CNO; barrier 59.6 ± 0.7 kcal/mol, ΔE = 16.3 ± 0.6 kcal/mol
3. COC1(C)N=CNO1.O; barrier 61.1 ± 0.6 kcal/mol, ΔE = -31.8 ± 0.6 kcal/mol
4. COC(C)(O)N(O)C=N; barrier 67.1 ± 0.6 kcal/mol, ΔE = -38.5 ± 0.6 kcal/mol


**C=C(O)C(Cl)(Br)CC**
1. CC[C@]1(Cl)C[C@]1(O)Br; barrier 49.5 ± 0.6 kcal/mol, ΔE = 9.1 ± 0.6 kcal/mol
2. C/C(O)=C(/Cl)Br.C=C; barrier 60.1 ± 0.6 kcal/mol, ΔE = 25.7 ± 0.6 kcal/mol
3. C=C(O)/C(Br)=C/C.Cl; barrier 60.5 ± 0.6 kcal/mol, ΔE = 12.4 ± 0.6 kcal/mol
4. CCC(Cl)(Br)C(C)=O; barrier 60.5 ± 0.6 kcal/mol, ΔE = -12.3 ± 0.6 kcal/mol
5. C=C(O)/C(Br)=C\C.Cl; barrier 60.9 ± 0.6 kcal/mol, ΔE = 16.5 ± 0.6 kcal/mol
6. C=C(O)C(C)(Br)CCl; barrier 75.4 ± 0.6 kcal/mol, ΔE = -4.4 ± 0.6 kcal/mol